Lowest calculated barriers found (electronic energies, gas phase; relative to separate molecules; products apart, ions in contact; closed-shell steps only)

CC1=COC1(F)CF

| product | barrier (kJ/mol) | reaction energy (kJ/mol) |
|---|---|---|
| C/C(C=O)=C(\F)CF | 104 ± 2 | -77 ± 2 |
| C#CC.O=C(F)CF | 276 ± 2 | 17 ± 2 |

CC1=CC(=S)C1(Cl)OO

| product | barrier (kJ/mol) | reaction energy (kJ/mol) |
|---|---|---|
| C/C(=C/C#[S+])C(=O)Cl.[OH-] | 101 ± 9 | 57 ± 9 |
| C/C(C=C=[S+]O)=C(/[O-])Cl | 126 ± 9 | -185 ± 3 |
| C/C(C=C=S)=C(\Cl)OO | 143 ± 3 | 6 ± 3 |
| CC1=CC(=S=O)C1(O)Cl | 187 ± 9 | -201 ± 3 |
| CC1=CC(SCl)=C1OO | 205 ± 3 | 164 ± 3 |

CCCO[SiH3].FC1CCC1

| product | barrier (kJ/mol) | reaction energy (kJ/mol) |
|---|---|---|
| C1CCC1.CCCO[SiH2]F | 263 ± 3 | -220 ± 3 |

CC(=C=S)NC1CSN1P

| product | barrier (kJ/mol) | reaction energy (kJ/mol) |
|---|---|---|
| CC(=C=S)/N=C/CSNP | 205 ± 3 | -47 ± 3 |
| C/C(C#[S+])=N/C(C[S-])NP | 205 ± 3 | 88 ± 9 |

CC1P/C1=C/C#N

| product | barrier (kJ/mol) | reaction energy (kJ/mol) |
|---|---|---|
| CC1=C(C=C=N)P1 | 284 ± 2 | 112 ± 2 |
| CC(P)C#CC#N | 295 ± 9 | 37 ± 2 |

C=C(CCC)C(C)C(C)=S

| product | barrier (kJ/mol) | reaction energy (kJ/mol) |
|---|---|---|
| C=C(S)C(C)/C(C)=C/CC | 235 ± 9 | 9 ± 3 |
| C=C(S)C(C)C(=C)CCC | 252 ± 3 | 15 ± 3 |
| CCC[C@]1(C)CC(=S)[C@H]1C | 256 ± 3 | 1 ± 3 |
| C=C(CCC)/C(C)=C(\C)S | 262 ± 3 | 6 ± 3 |
| C=C1SC[C@H](CCC)[C@@H]1C | 267 ± 3 | -62 ± 3 |
| C=CC(=C)CCC.CC=S | 302 ± 9 | 107 ± 3 |